Loss of hydrogen, calculated reaction energy and barrier (gas phase, no zero-point energy; products apart; closed-shell steps only; from a machine-learned potential)

(reaction energy, barrier; kJ/mol)
[BH3-][O+]1CC1C(F)(F)F | FC(F)(F)C12[BH2-][O+]1C2.[H][H] | 76 ± 2 | 247 ± 2
CC/C(C)=C(/O)S | C=C(CC)C(=O)S.[H][H] | 77 ± 2 | 250 ± 2
[BH3-][O+]1CC1C(F)(F)F | FC(F)(F)[C@H]1[C@@H]2[BH2-][O+]21.[H][H] | 81 ± 2 | 264 ± 2
CC(C)=C(O)[SiH3] | CC(C)=C1O[SiH2]1.[H][H] | 114 ± 2 | 269 ± 2
C=C1C[C@H](O)NC[C@H]1S | C=C1C[C@H](O)N[C@H]2S[C@@H]12.[H][H] | 129 ± 3 | 272 ± 3
CC(C)=C/C=C(/C)O | CC(=O)C=C=C(C)C.[H][H] | 157 ± 1 | 293 ± 1
CCC(CC)C(C)/C=C\N | CCC(CC)/C(C)=C/C=N.[H][H] | 111 ± 3 | 301 ± 3
PC1=C(Cl)CCS1 | P=C1SCC=C1Cl.[H][H] | 116 ± 2 | 304 ± 2
C/N=C(/C)NCS | C/N=C(/C)NC=S.[H][H] | 87 ± 2 | 335 ± 2
OC1CCCCO1 | O=C1CCCCO1.[H][H] | 64 ± 1 | 374 ± 1